Lowest calculated barriers found (gas phase, electronic energies; reactants and products apart; closed-shell steps only; from a machine-learned potential)

reactant: CC(=O)Cl.CN(C)C
product: CC(=O)N(C)C.CCl
barrier: 2.46 ± 0.02 eV
reaction energy: -0.48 ± 0.02 eV

reactant: CC(=O)Cl.CN(C)C
product: CN(C)CC(C)(O)Cl
barrier: 3.45 ± 0.03 eV
reaction energy: -0.48 ± 0.02 eV

reactant: C#N.N#CCCC(=O)Cl
product: N#CC/C=C(/Cl)OC=N
barrier: 1.88 ± 0.03 eV
reaction energy: 0.56 ± 0.03 eV

reactant: C#N.N#CCCC(=O)Cl
product: N=CN=C=CCC(=O)Cl
barrier: 1.99 ± 0.03 eV
reaction energy: 0.83 ± 0.03 eV

reactant: C#N.N#CCCC(=O)Cl
product: [C-]#[N+]C(=N)CCC(=O)Cl
barrier: 2.46 ± 0.03 eV
reaction energy: 0.35 ± 0.03 eV

reactant: C#N.N#CCCC(=O)Cl
product: ClC12CCC(=NC=N1)O2
barrier: 2.83 ± 0.03 eV
reaction energy: 1.42 ± 0.03 eV

reactant: C=C/C=C/OC.O=C(Cl)CC(F)F
product: CO[C@@H]1C=CC[C@@](Cl)(CC(F)F)O1
barrier: 1.09 ± 0.04 eV
reaction energy: -0.85 ± 0.04 eV

reactant: CC(C)(CCO)C(O)CP
product: C=CC(C)(C)CCO.OP
barrier: 2.90 ± 0.03 eV
reaction energy: 0.63 ± 0.03 eV

reactant: CC(C)(CCO)C(O)CP
product: C=CC(C)(C)C(O)CP.O
barrier: 3.18 ± 0.03 eV
reaction energy: 0.57 ± 0.03 eV

reactant: CC(C)(CCO)C(O)CP
product: CC(C)(C=O)CCO.CP
barrier: 3.83 ± 0.03 eV
reaction energy: 0.55 ± 0.03 eV

reactant: CC(C)(CCO)C(O)CP
product: C=O.CC(C)(C)C(O)CP
barrier: 4.05 ± 0.03 eV
reaction energy: 0.89 ± 0.03 eV

reactant: CC(C)(CCO)C(O)CP
product: CC(C)CCO.O=CCP
barrier: 4.06 ± 0.03 eV
reaction energy: 0.66 ± 0.03 eV

reactant: CC(C)(CCO)C(O)CP
product: CC(OP)C(C)(C)CCO
barrier: 4.39 ± 0.03 eV
reaction energy: -0.10 ± 0.03 eV

reactant: CC(C)(CCO)C(O)CP
product: CC(C)=CCO.OCCP
barrier: 4.74 ± 0.03 eV
reaction energy: 1.14 ± 0.03 eV

reactant: C=CC1SCCC1=C
product: C=C(/C=C\C)CC=S
barrier: 2.07 ± 0.02 eV
reaction energy: 0.71 ± 0.02 eV

reactant: C=CC1SCCC1=C
product: C=C1CCSC12CC2
barrier: 2.74 ± 0.02 eV
reaction energy: 0.27 ± 0.02 eV

reactant: C=CC1SCCC1=C
product: C=C/C=C(\C)CC=S
barrier: 2.92 ± 0.09 eV
reaction energy: 0.53 ± 0.02 eV

reactant: C=CC1SCCC1=C
product: C#C.CC1=CSCC1
barrier: 2.97 ± 0.02 eV
reaction energy: 1.54 ± 0.02 eV

reactant: C=CC1SCCC1=C
product: C1=C2CCCC2SC1
barrier: 2.98 ± 0.09 eV
reaction energy: -0.67 ± 0.02 eV

reactant: C=CC1SCCC1=C
product: C1=C[C@@H]2SCC[C@H]2C1
barrier: 4.60 ± 0.03 eV
reaction energy: -0.30 ± 0.02 eV

reactant: CC(N)OC/N=C(\N)C=O
product: C=NC(=N)C=O.CC(N)O
barrier: 1.36 ± 0.03 eV
reaction energy: 1.17 ± 0.03 eV

reactant: CC(N)OC/N=C(\N)C=O
product: CC=N.N/C(C=O)=N\CO
barrier: 2.29 ± 0.03 eV
reaction energy: 0.70 ± 0.03 eV

reactant: CC(N)OC/N=C(\N)C=O
product: C=COC/N=C(\N)C=O.N
barrier: 3.30 ± 0.03 eV
reaction energy: 0.91 ± 0.03 eV

reactant: CCC(Cl)=C=O.OC#CC(F)=S
product: C/C=C(/Cl)C(=O)SC(F)C#CO
barrier: 1.06 ± 0.04 eV
reaction energy: -1.20 ± 0.04 eV

reactant: CCC(Cl)=C=O.OC#CC(F)=S
product: CCC(Cl)([C]O)C(=C=O)C(F)=S
barrier: 1.76 ± 0.04 eV
reaction energy: -0.81 ± 0.04 eV

reactant: C=C(C)CC(=O)Cl.CCO
product: C=C(C)CC(O)(Cl)OCC
barrier: 1.55 ± 0.03 eV
reaction energy: -0.33 ± 0.03 eV

reactant: C=C(C)CC(=O)Cl.CCO
product: CCOC(C)(C)CC(=O)Cl
barrier: 2.26 ± 0.03 eV
reaction energy: -0.77 ± 0.03 eV

reactant: C=C(C)CC(=O)Cl.CCO
product: CCOCC(C)CC(=O)Cl
barrier: 2.51 ± 0.03 eV
reaction energy: -0.67 ± 0.03 eV

reactant: C=C(C)CC(=O)Cl.CCO
product: C=C(C)C.CCOC(=O)Cl
barrier: 3.25 ± 0.03 eV
reaction energy: -0.27 ± 0.03 eV